Calculated barriers for different R in [R]C=CC(=O)OC (loss of methanol) (gas phase, electronic energies; products apart; closed-shell steps only; lowest routes found)

R = cyanomethyl: COC(=O)/C=C/CC#N → CO.N#CCC=C=C=O

R,barrier / kcal/mol,reaction energy / kcal/mol
acetamido,78.8 ± 0.7,50.3 ± 0.7
difluoromethyl,82.5 ± 0.6,59.5 ± 0.6
cyanomethyl,83.7 ± 0.6,57.9 ± 0.6
fluoromethyl,84.3 ± 0.6,58.0 ± 0.6
H,84.8 ± 0.2,58.2 ± 0.3
aminomethyl,85.0 ± 0.6,55.6 ± 0.6